Calculated barriers (gas phase, electronic energies; ±4 kJ/mol)

CC#CCOC(=O)Cc1ccc(Cl)cc1
1. C=C=C(C)OC(=O)Cc1ccc(Cl)cc1; barrier 186 kJ/mol  ([3,3] sigmatropic shift)